Calculated reactions, lowest barriers found (gas phase, electronic energies; reactants and products apart; closed-shell steps only; machine-learned potential)

reaction, barrier, reaction energy (kcal/mol)
C=C/C(=C\S)C(N)F >> C/C=C(\C=S)C(N)F  28.9 ± 0.6  -0.3 ± 0.6
C=C/C(=C\S)C(N)F >> C=C/C(C=N)=C\S.F  40.5 ± 0.6  14.0 ± 0.6
C=C/C(=C\S)C(N)F >> C/C=C(/C=S)C(N)F  49.5 ± 0.6  -0.2 ± 0.6
C=C/C(=C\S)C(N)F >> N[C@@H](F)C1=CC[C@H]1S  53.6 ± 0.6  9.4 ± 0.6
C=C/C(=C\S)C(N)F >> CC=C=CS.N=CF  67.5 ± 0.6  34.5 ± 0.6
C=C([SiH2]C)C(C)(C)C >> C.C=C(C)C(=C)[SiH2]C  78.8 ± 2.1  18.3 ± 0.6
C=C([SiH2]C)C(C)(C)C >> C=C(C)C.C=C[SiH2]C  105.1 ± 0.6  23.0 ± 0.6
CN=C=CON.S=C1C=N1 >> CN1[C][C@@H](ON)N2C(=S)[C@H]12  -1.9 ± 0.7  -27.0 ± 0.7
C=C(Cl)OCC.O=C1[BH2-][S+]=NC1 >> CCOC(C)(Cl)[S+]1[BH2-]C(=O)C=N1  10.4 ± 0.8  -38.5 ± 0.9
CC(C)C(N)N=C=O >> CC(C)C=N.N=C=O  38.1 ± 0.6  16.1 ± 0.6
CC(C)C(N)N=C=O >> CC(C)/C=N\C(N)=O  47.0 ± 0.6  -1.5 ± 0.6
CC(C)C(N)N=C=O >> CC(C)C(=O)/N=C/N  72.9 ± 0.6  -1.1 ± 0.6
CC(C)C(N)N=C=O >> CC(C)C1NC(=O)N1  85.7 ± 0.6  4.2 ± 0.6
CC(C)C(N)N=C=O >> C[C@@H]1CC(=O)N[C@H]1N  88.5 ± 0.6  -12.2 ± 0.6
CC1=C=C(C#CS)CCO1 >> C=C.CC(=O)C#CC#CS  39.3 ± 0.7  3.6 ± 0.7
CC1=C=C(C#CS)CCO1 >> CC#C/C(C#CS)=C\CO  70.4 ± 0.7  -9.0 ± 0.7
C[SiH2]/C(C)=C(/C)NS >> C[SiH2][C@@H](C)[C@@]1(C)NS1  46.5 ± 0.6  1.5 ± 0.6
C[SiH2]/C(C)=C(/C)NS >> C[SiH2]C(C)/C(C)=N/S  51.0 ± 0.6  -8.4 ± 0.6
C[SiH2]/C(C)=C(/C)NS >> C.CC(=[SiH2])/C(C)=N/S  58.4 ± 0.6  36.2 ± 0.6
C[SiH2]/C(C)=C(/C)NS >> CC#CC.C[SiH2]NS  58.5 ± 0.6  16.8 ± 0.6
C[SiH2]C(F)=S.N#CC=S >> C[SiH2]C1(F)N=C=CSS1  12.7 ± 0.6  0.1 ± 0.7
C[SiH2]C(F)=S.N#CC=S >> C/[SiH]=C(/F)SSCC#N  14.5 ± 0.7  -6.7 ± 0.7
C[SiH2]C(F)=S.N#CC=S >> C/[SiH]=C(/F)SC(S)C#N  17.4 ± 0.6  1.4 ± 0.6
C[SiH2]C(F)=S.N#CC=S >> C[SiH](N=C=CS)C(F)=S  28.8 ± 0.6  -28.9 ± 0.6
C[SiH2]C(F)=S.N#CC=S >> C[SiH2]C(F)(S)N=C=C=S  37.0 ± 0.6  17.1 ± 2.1
C[SiH2]C(F)=S.N#CC=S >> C[SiH2]C(F)SN=C=C=S  39.3 ± 0.6  21.1 ± 2.1